Calculated reactions, lowest barriers found (gas phase, electronic energies; relative to separate molecules; ±0.6 kcal/mol)

N/C(Br)=C/Cl.O/C=N/O

| product | barrier (kcal/mol) | reaction energy (kcal/mol) | kind |
|---|---|---|---|
| NC(Br)(CCl)N(O)C=O | 28.1 | -31.8 | addition |